Calculated reactions, lowest barriers found (gas phase, electronic energies; products apart; ±0.6 kcal/mol)

reaction, reaction energy, barrier (kcal/mol)
C/C(CC(C)(O)F)=N\N>>C=C(C)NN.CC(=O)F  20.3  34.2
C/C(CC(C)(O)F)=N\N>>CC(=O)C/C(C)=N/N.F  12.2  44.3
C/C(CC(C)(O)F)=N\N>>C=C(O)C/C(C)=N/N.F  24.6  58.3
C/C(CC(C)(O)F)=N\N>>C/C(F)=C/C(C)=N/N.O  23.2  79.2
C/C(CC(C)(O)F)=N\N>>CC(=O)F.CC(C)=NN  8.5  87.8
C/C(CC(C)(O)F)=N\N>>C.C/C(CC(=O)F)=N\N  7.2  90.3